Calculated reactions (electronic energies, gas phase; relative to separate molecules; closed-shell steps only; from a machine-learned potential)

reactant: C[C@H](N)[C@@](C)(Cl)N(C)C
product: CN(C)C(C)(C)C(N)Cl
barrier: 2.31 ± 0.03 eV

reactant: C[C@H](N)[C@@](C)(Cl)N(C)C
product: CC(Cl)N(C)C.CC=N
barrier: 4.41 ± 0.03 eV

reactant: CC/C=C(\N)S.O=C=CSC=S
product: CC[C@H](C(N)=S)[C@@H](S)SC=C=O
barrier: 0.43 ± 0.04 eV

reactant: CC/C=C(\N)S.O=C=CSC=S
product: C/C=C/C(N)(S)SCSC=C=O
barrier: 0.93 ± 0.04 eV

reactant: C=C=C1C(=C)CNN1C
product: C=C=C(N=C)C(=C)CN
barrier: 3.17 ± 0.03 eV

reactant: C=C=C1C(=C)CNN1C
product: C=C/C(=N\C)C(=C)C=N
barrier: 3.89 ± 0.09 eV

reactant: C=C=C1C(=C)CNN1C
product: C=C=C1N(C)N2CC12C
barrier: 4.12 ± 0.03 eV